Calculated reaction path (gas phase, electronic energies; ±3 kJ/mol)

C=NC(CC)(CS)C(=O)OP → CCC1(C(=O)OP)CSCN1

23
reactant, positions in Å
C -1.22 0.98 -1.48
N -1.15 1.01 -0.22
C -0.15 0.21 0.47
C -0.79 -1.11 0.93
C -1.36 -1.97 -0.19
C 0.34 1.04 1.68
S -0.93 1.46 2.89
C 1.12 -0.08 -0.34
O 1.65 -1.15 -0.45
O 1.63 1.05 -0.89
P 3.06 1.03 -1.77
H -0.54 0.42 -2.13
H -2.00 1.56 -1.97
H -0.02 -1.67 1.47
H -1.57 -0.85 1.64
H -0.60 -2.23 -0.92
H -1.75 -2.90 0.23
H -2.18 -1.47 -0.70
H 1.09 0.46 2.23
H 0.81 1.95 1.31
H -1.73 2.08 2.02
H 2.77 -0.07 -2.62
H 3.83 0.22 -0.91

23
transition state, 150 kJ/mol above the reactant
C -0.94 2.14 -0.52
N -1.09 0.99 0.02
C -0.04 0.12 0.58
C -0.69 -1.23 0.89
C -1.25 -1.94 -0.34
C 0.41 0.84 1.89
S -0.93 1.79 2.65
C 1.13 -0.12 -0.35
O 2.08 -0.76 -0.00
O 1.01 0.42 -1.59
P 2.18 0.16 -2.77
H 0.01 2.42 -0.95
H -1.79 2.80 -0.54
H 0.08 -1.84 1.36
H -1.46 -1.04 1.63
H -0.47 -2.18 -1.06
H -1.73 -2.88 -0.05
H -2.00 -1.33 -0.85
H 0.76 0.04 2.55
H 1.27 1.47 1.67
H -1.91 0.93 0.65
H 2.34 -1.24 -2.60
H 3.33 0.43 -2.00

23
product, -71 kJ/mol relative to the reactant
C -1.20 2.09 -0.11
N -1.20 0.66 -0.33
C -0.09 0.04 0.41
C -0.54 -1.27 1.05
C -1.20 -2.26 0.09
C 0.43 1.03 1.50
S -0.79 2.35 1.65
C 1.07 -0.21 -0.54
O 1.74 -1.21 -0.56
O 1.31 0.86 -1.34
P 2.56 0.86 -2.45
H -0.44 2.56 -0.73
H -2.17 2.52 -0.33
H 0.33 -1.73 1.50
H -1.23 -1.00 1.86
H -0.52 -2.52 -0.72
H -1.46 -3.17 0.62
H -2.11 -1.85 -0.35
H 0.53 0.52 2.46
H 1.40 1.45 1.23
H -2.06 0.29 0.05
H 2.34 -0.40 -3.04
H 3.59 0.35 -1.62

Bond lengths, start to saddle to product (Å; atoms in order): S7–H21 1.34, 2.39, 2.90; C1–S7 4.41, 3.18, 1.83; N2–H21 2.55, 1.03, 1.01